Computed reactions and barriers (electronic energies, gas phase; products apart; closed-shell steps only; machine-learned potential)

O=C[C:1](=O)[C:2](=O)[O:3]C(F)(F)F → O=C[C:1](=O)[O:3]C(F)(F)F.[O+]#[C-:2] (loss of carbon monoxide): broken C1–C2, C2–O3; formed C1–O3; activation energy 167 ± 3 kJ/mol   reaction energy -18 ± 3 kJ/mol

O=CC(=O)[C:1](=O)[O:2][C:3](F)(F)[F:4] → F[C:3](F)=[O:2].O=CC(=O)[C:1](=O)[F:4] (fragmentation): broken C1–O2, C3–F4; formed C1–F4; activation energy 201 ± 3 kJ/mol   reaction energy +34 ± 3 kJ/mol

O=C(OC(F)(F)F)[C:2](=[O:1])[CH:3]=O → O=C(OC(F)(F)F)[C:2][OH:1].[O+]#[C-:3] (loss of carbon monoxide): broken C2–C3, C3–H4; formed O1–H4; activation energy 237 ± 3 kJ/mol   reaction energy +189 ± 3 kJ/mol


CO[C:1](C(=O)C[OH:3])=[O:2] → CO[C:1]1([OH:2])C(=O)C[O:3]1 (rearrangement): broken O3–H4; formed C1–O3, O2–H4; activation energy 222 ± 1 kJ/mol   reaction energy +101 ± 1 kJ/mol

C[O:3][C:1](=O)C(=O)C[OH:2] → C[OH:3].O=C1C[O:2][C:1]1=O (loss of methanol): broken C1–O3, O2–H4; formed C1–O2, O3–H4; activation energy 240 ± 1 kJ/mol   reaction energy +121 ± 1 kJ/mol

COC(=O)[C:2](C[OH:3])=[O:1] → COC(=O)[C:2]1([OH:1])C[O:3]1 (rearrangement): broken O3–H4; formed O1–H4, C2–O3; activation energy 253 ± 1 kJ/mol   reaction energy +63 ± 1 kJ/mol

COC(=O)C(=[O:1])[CH2:2]O → COC(=O)/C([OH:1])=[CH:2]\O ([1,3] hydrogen shift): broken C2–H3; formed O1–H3; activation energy 300 ± 1 kJ/mol   reaction energy -8 ± 1 kJ/mol

O=[C:2](C(CO)=[O:1])[O:3][CH3:4] → O=[C:2]=C(CO)[OH:1].[O:3]=[CH2:4] (loss of formaldehyde): broken C2–O3, C4–H5; formed O1–H5; activation energy 339 ± 1 kJ/mol   reaction energy +221 ± 1 kJ/mol


C[O:3][C:1](=O)[C:2](=O)CF → C[O:3][C:2](=O)CF.[O+]#[C-:1] (loss of carbon monoxide): broken C1–C2, C1–O3; formed C2–O3; activation energy 221 ± 2 kJ/mol   reaction energy -8 ± 2 kJ/mol

COC(=O)C(=[O:1])[CH2:2]F → COC(=O)/C([OH:1])=[CH:2]\F ([1,3] hydrogen shift): broken C2–H3; formed O1–H3; activation energy 308 ± 2 kJ/mol   reaction energy +17 ± 2 kJ/mol

CO[C:1](=O)[C:2](=O)[CH2:3][F:4] → CO[C:1](=O)[F:4].O=[C:2]=[CH2:3] (loss of ketene): broken C1–C2, C3–F4; formed C1–F4; activation energy 351 ± 3 kJ/mol   reaction energy +35 ± 2 kJ/mol

C[O:2][C:1](=O)C(=O)[CH2:3][F:4] → C[O:2][CH2:3]C(=O)[C:1](=O)[F:4] (rearrangement): broken C1–O2, C3–F4; formed C1–F4, O2–C3; activation energy 377 ± 2 kJ/mol   reaction energy +32 ± 2 kJ/mol


CS(=O)(C(C(=O)c1cccc[cH:3]1)=[O:1])=[O:2] → CS1(=O)=C([OH:1])C(=O)c2cccc[c:3]2[O:2]1 (rearrangement): broken C3–H4; formed O1–H4, O2–C3; activation energy 411 ± 10 kJ/mol   reaction energy +120 ± 4 kJ/mol


N[CH2:3][C:1](=O)[C:2](=O)c1ccncc1 → N[CH:3]=[C:1]=O.O=[CH:2]c1ccncc1 (fragmentation): broken C1–C2, C3–H4; formed C2–H4; activation energy 275 ± 9 kJ/mol   reaction energy +134 ± 4 kJ/mol

O=C(C[NH2:1])C(=O)[c:2]1ccnc[cH:3]1 → O=C1C[NH:1][C@H:3]2C=NC=C[C@@H:2]2C1=O (rearrangement): broken N1–H4; formed N1–C3, C2–H4; activation energy 298 ± 4 kJ/mol   reaction energy +107 ± 4 kJ/mol

O=C(C[NH2:1])C(=O)c1ccn[cH:2][cH:3]1 → O=C1C[NH:1][CH:2]2N=CC=C(C1=O)[CH2:3]2 (rearrangement): broken N1–H4; formed N1–C2, C3–H4; activation energy 412 ± 4 kJ/mol   reaction energy +145 ± 4 kJ/mol


O=C(C(=[O:1])[CH2:2]F)c1ccncc1 → O=C(/C([OH:1])=[CH:2]\F)c1ccncc1 ([1,3] hydrogen shift): broken C2–H3; formed O1–H3; activation energy 306 ± 4 kJ/mol   reaction energy +20 ± 4 kJ/mol

O=C(C(=O)[CH2:1]F)c1ccnc[cH:2]1 → O=C(C1=CC=[N+]=C[CH2:2]1)/C([O-])=[CH:1]\F ([1,5] hydrogen shift): broken C1–H3; formed C2–H3; activation energy 313 ± 9 kJ/mol   reaction energy +265 ± 9 kJ/mol

O=C(CF)C(=O)c1ccn[cH:1][cH:2]1 → O=C(CF)/C([O-])=C1/C=C[N+]#[C:1][CH2:2]1 ([1,2] hydrogen shift): broken C1–H3; formed C2–H3; activation energy 413 ± 9 kJ/mol   reaction energy +319 ± 9 kJ/mol


O=C(C(=O)C1CCC1)C([NH2:1])=[O:2] → O=C(C(=O)C1CCC1)C(=[NH:1])[OH:2] ([1,3] hydrogen shift): broken N1–H3; formed O2–H3; activation energy 211 ± 3 kJ/mol   reaction energy +54 ± 3 kJ/mol

NC(=O)C(=O)C(=O)[CH:1]1[CH2:2][CH2:3][CH2:4]1 → NC(=O)C(=O)C(=O)[CH:1]=[CH2:4].[CH2:2]=[CH2:3] (retro-[2+2] cycloaddition): broken C1–C2, C3–C4; activation energy 245 ± 9 kJ/mol   reaction energy +96 ± 3 kJ/mol

NC([C:1](=O)[C:2](=O)C1CCC1)=[O:3] → NC(=[C:1]=O)[O:3][C:2](=O)C1CCC1 ([1,3] shift of a group): broken C1–C2; formed C2–O3; activation energy 247 ± 3 kJ/mol   reaction energy +116 ± 3 kJ/mol

O=[C:1](C(C1CCC1)=[O:2])[C:3](=O)[NH2:4] → O=[C:1]=C(C1CCC1)[OH:2].O=[C:3]=[NH:4] (loss of isocyanic acid): broken C1–C3, N4–H5; formed O2–H5; activation energy 273 ± 9 kJ/mol   reaction energy +150 ± 3 kJ/mol


C[S:3]([C:1](=O)[CH:2]=O)=[O:4] → C[S:3][O:4][CH:2]=O.[O+]#[C-:1] (loss of carbon monoxide): broken C1–C2, C1–S3; formed C2–O4; activation energy 84 ± 2 kJ/mol   reaction energy -90 ± 2 kJ/mol